Loss of ammonia, calculated (gas phase, electronic energies; products apart; closed-shell steps only; ±0.6 kcal/mol)

(barrier, reaction energy; kcal/mol)
COC#CC1(N)NCN1C → COC#CC1=NCN1C.N: 59.1, +9.6
C=CNC(C)N → C=CNC=C.N: 74.4, +17.1
C=C1CC[C@H](O)[C@H]1CN → C=C1CCC(O)C1=C.N: 59.2, +11.4
C=C=C([SiH3])C(C)N → C#C/C([SiH3])=C\C.N: 53.2, +15.8
CCCCC(C)(N)N → CCCCC(C)=N.N: 58.1, +11.0
CO[C@](C)(N)[C@](N)(O)F → COC(C)(N)C(=O)F.N: 43.3, +10.9